Calculated relative energies of isomers, kJ/mol (gas phase, no zero-point energy; best shapes found)

| isomer | energy |
|---|---|
| SN=C1CCC1 | 0 |
| C=CC(=C)NS | 5 ± 2 |
| SNC1=CCC1 | 37 ± 2 |

---

| isomer | energy |
|---|---|
| CO[C@@H]1C[C@@H](C=N)CON1 | 0 |
| C=C(C=N)CC(NO)OC | 14 ± 3 |
| C=CCC(NOC=N)OC | 32 ± 3 |
| CO[C@@H](/C=C1/C[C@H]1N)NO | 131 ± 3 |

---

| isomer | energy |
|---|---|
| CO[C@@H]1C=N[C@H](Cl)S1 | 0 |
| CO/C=C/NC(=S)Cl | 9 ± 2 |
| COC/C=N/C(=S)Cl | 55 ± 2 |
| COC1[CH-][NH+]=C(Cl)S1 | 135 ± 2 |

---

| isomer | energy |
|---|---|
| CS(=O)C(=S)CS(C)(=O)=O | 0 |
| C[S+](O)C(=S)C=S(C)(=O)[O-] | 23 ± 3 |
| C[S+](O)[C-]1CS(=O)(=O)CS1 | 33 ± 3 |
| C=S(=[OH+])=C([S-])CS(C)(=O)=O | 138 ± 3 |
| C=S(=O)(O)CC(=S)S(C)=O | 180 ± 3 |
| C=S1(=O)CC(S)(S(C)=O)O1 | 222 ± 3 |

---

| isomer | energy |
|---|---|
| CN(C)[C@@H]1S[C@@H]1C(F)F | 0 |
| CN(C)/C=C(/S)C(F)F | 12 ± 3 |
| CN1CC(S)(C(F)F)C1 | 22 ± 3 |
| CN(C)CC(=S)C(F)F | 27 ± 3 |
| CN(C)CC(S)=C(F)F | 44 ± 3 |

---

| isomer | energy |
|---|---|
| C#CCC(=S)c1ccc(Cl)cc1 | 0 |
| C#C/C=C1/SC12C=CC(Cl)=CC2 | 147 ± 4 |
| S=C1CC2=C[C@@H]3C=C1[C@H]2C=C3Cl | 208 ± 4 |
| S=C1CC#CC2C=C1CC=C2Cl | 279 ± 4 |